Computed reactions and their energies (gas phase, no zero-point energy; reactants and products apart; closed-shell steps only; machine-learned potential, ±0.8 kcal/mol)

C[C@H](S)[C@H](C)S.NC1CC(=S)O1

| product | reaction energy (kcal/mol) | kind |
|---|---|---|
| C[C@H](S)[C@H](C)SS[C]C[C@H](N)O | +18.9 |  |


CC[C@]12CB[C@](C)(C1)C2(C)C

| product | reaction energy (kcal/mol) | kind |
|---|---|---|
| CC[C@@]12C[C@@](C)(BC1(C)C)C2 | +2.9 |  |


N[C@H]1C[C@H](Cl)P(Cl)N=C(F)N1

| product | reaction energy (kcal/mol) | kind |
|---|---|---|
| N=CCC(Cl)P(Cl)NC(=N)F | +7.1 |  |
| N=CCC(Cl)P(Cl)/N=C(\N)F | +5.8 |  |
| [NH3+][C@H]1C[C@H](Cl)P(Cl)N=C(F)[N-]1 | +27.4 | [1,3] hydrogen shift |
| F.N[C@H]1C[C@H](Cl)P(Cl)N=C=N1 | +22.5 | loss of hydrogen fluoride |
| Cl.NC1CC(Cl)=PN=C(F)N1 | +34.4 | loss of hydrogen chloride |
| F[C@@]12NP(Cl)[C@@H](Cl)C[C@@H](N1)N2 | +14.8 |  |


COC1(C)OCS1

| product | reaction energy (kcal/mol) | kind |
|---|---|---|
| C=S.COC(C)=O | -4.2 | retro-[2+2] cycloaddition |
| C=O.COC(C)=S | +5.3 | retro-[2+2] cycloaddition |
| C=C1OCS1.CO | +26.4 | loss of methanol |